Lowest calculated barriers found (gas phase, electronic energies; products apart; closed-shell steps only; ±0.6 kcal/mol)

**NC[C@H]1CC[C@H](CCl)C1=O**

| product | barrier (kcal/mol) | reaction energy (kcal/mol) | kind |
|---|---|---|---|
| C=N.OC1=CCCC1CCl | 49.0 | 35.5 |  |
| C=N.O=C1CCCC1CCl | 101.7 | 24.4 |  |

**COc1ccc(C2CCCC2=O)cc1**

| product | barrier (kcal/mol) | reaction energy (kcal/mol) | kind |
|---|---|---|---|
| COc1ccc(C2CCC=C2O)cc1 | 75.7 | 10.9 | [1,3] hydrogen shift |
| CCCC(=C=O)c1ccc(OC)cc1 | 78.1 | 19.4 |  |